Lowest calculated barriers found (gas phase, electronic energies; reactants and products apart; closed-shell steps only; machine-learned potential)

**CCC(CNC)/N=N/SC**
* C=NC.CC/C=N/NSC, Ea = 1.99 ± 0.03 eV; ΔE = 0.99 ± 0.03 eV
* C=NC.CC/C=N\NSC, Ea = 2.05 ± 0.03 eV; ΔE = 1.12 ± 0.03 eV
* CC/C(CNC)=N/NSC, Ea = 2.91 ± 0.03 eV; ΔE = 0.04 ± 0.03 eV  ([1,3] hydrogen shift)
* C=NC.CCC/N=N/SC, Ea = 4.42 ± 0.03 eV; ΔE = 0.93 ± 0.03 eV

**C=NC(O)(Br)OC**
* Br.C=NC(=O)OC, Ea = 0.32 ± 0.02 eV; ΔE = -0.18 ± 0.02 eV  (loss of hydrogen bromide)
* CO/C(O)=N\CBr, Ea = 0.68 ± 0.02 eV; ΔE = -0.54 ± 0.02 eV  ([1,3] shift of a group)
* C=NC(=O)Br.CO, Ea = 1.90 ± 0.02 eV; ΔE = 0.37 ± 0.02 eV  (loss of methanol)
* C/N=C(\O)Br.C=O, Ea = 2.20 ± 0.02 eV; ΔE = 0.56 ± 0.02 eV  (loss of formaldehyde)
* CO/C(Br)=N/CO, Ea = 2.50 ± 0.02 eV; ΔE = -0.12 ± 0.02 eV  ([1,3] shift of a group)
* CO/C(Br)=N\CO, Ea = 2.88 ± 0.02 eV; ΔE = 0.13 ± 0.02 eV  ([1,3] shift of a group)

**COCC#N.CPC1CO1**
* COCC(=N)P(C)C1CO1, Ea = 2.22 ± 0.03 eV; ΔE = -0.51 ± 0.03 eV  (addition)
* CO[C@@H](C#N)[C@@H](CO)PC, Ea = 2.54 ± 0.03 eV; ΔE = -1.66 ± 0.03 eV
* COC/C=N/P(C)C1CO1, Ea = 3.38 ± 0.03 eV; ΔE = -0.58 ± 0.03 eV  (addition)

**CCC(OC)C(C)(C)O**
* C/C=C/C(C)(C)O.CO, Ea = 3.20 ± 0.02 eV; ΔE = 0.76 ± 0.02 eV  (loss of methanol)
* CCC(O)C(C)(C)OC, Ea = 3.83 ± 0.02 eV; ΔE = 0.03 ± 0.02 eV
* CC(C)=O.CCCOC, Ea = 3.89 ± 0.02 eV; ΔE = 0.54 ± 0.02 eV  (loss of acetone)
* C.CCC(OC)C(C)=O, Ea = 3.94 ± 0.02 eV; ΔE = 0.42 ± 0.02 eV  (loss of methane)

**C=C/C=C(\[O-])CC#N**
* N#CCC1[C-]=CCO1, Ea = 4.34 ± 0.09 eV; ΔE = 1.97 ± 0.02 eV

**C=N[C@@H](SC)[C@H](C)NCS**
* CS[C@@H]1NCSCN[C@H]1C, Ea = 1.29 ± 0.03 eV; ΔE = -0.53 ± 0.03 eV
* C=N[C@@H](SC)[C@H](C)[NH2+]C[S-], Ea = 1.29 ± 0.03 eV; ΔE = 0.80 ± 0.03 eV  ([1,3] hydrogen shift)
* C=N[C@@H](C)[C@@H](N=C)SC.S, Ea = 1.78 ± 0.03 eV; ΔE = 0.77 ± 0.03 eV  (loss of hydrogen sulfide)
* C/N=C/C(C)NCS.C=S, Ea = 1.82 ± 0.03 eV; ΔE = 1.05 ± 0.03 eV
* C=[N+](C)[C@@H]([S-])[C@H](C)NCS, Ea = 3.14 ± 0.03 eV; ΔE = 1.00 ± 0.03 eV  ([1,3] shift of a group)
* C[C@H](NCS)[C@H]1NCCS1, Ea = 3.63 ± 0.03 eV; ΔE = -0.91 ± 0.03 eV

**C1OO[C@@H]1[C@H]1CO1**
* C=O.O=CC1CO1, Ea = 1.10 ± 0.09 eV; ΔE = -2.35 ± 0.01 eV  (retro-[2+2] cycloaddition)

**C=C(F)C(C)(F)NSC**
* C=C(F)C(=C)NSC.F, Ea = 1.89 ± 0.03 eV; ΔE = 0.65 ± 0.03 eV  (loss of hydrogen fluoride)
* C=C(F)/C(C)=N/SC.F, Ea = 2.15 ± 0.03 eV; ΔE = 0.33 ± 0.03 eV  (loss of hydrogen fluoride)
* C=C(F)/C(C)=N\SC.F, Ea = 2.28 ± 0.03 eV; ΔE = 0.41 ± 0.03 eV  (loss of hydrogen fluoride)
* C=C(F)C(C)(N)F.C=S, Ea = 2.68 ± 0.03 eV; ΔE = 0.69 ± 0.03 eV
* C#CC(C)(F)NSC.F, Ea = 3.46 ± 0.03 eV; ΔE = 1.28 ± 0.03 eV  (loss of hydrogen fluoride)
* C=C(F)C(=C)F.CSN, Ea = 3.50 ± 0.03 eV; ΔE = 1.07 ± 0.03 eV
* C=C1CSNC1(C)F.F, Ea = 4.27 ± 0.03 eV; ΔE = -0.05 ± 0.03 eV  (loss of hydrogen fluoride)
* C.C=C(F)/C(F)=N/SC, Ea = 4.53 ± 0.03 eV; ΔE = 0.59 ± 0.03 eV  (loss of methane)